Lowest calculated barriers found (gas phase, no zero-point energy; closed-shell steps only; from a machine-learned potential, ±3 kJ/mol)

Start: CBC(NC)(OC)C(=O)[SiH2]F

| product | barrier (kJ/mol) | reaction energy (kJ/mol) |
|---|---|---|
| CN/C(OC)=C(\[SiH2]F)B(C)O | 311 | -276 |